Easiest reactions found, calculated (gas phase, electronic energies; reactants and products apart; closed-shell steps only)

**CC(=O)/N=C/c1ccc(C#N)cc1**
1. C=C(O)/N=C/c1ccc(C#N)cc1; Ea = 295 ± 4 kJ/mol; reaction energy 58 ± 4 kJ/mol

**CC(=O)OCC(=O)/N=C/[N+](=O)[O-]**
1. CC(=O)OCC(=O)/N=C/ON=O; Ea = 189 ± 4 kJ/mol; reaction energy -43 ± 4 kJ/mol

**C=NC(=O)CC(=C)C**
1. C=C(C)CCN=C=O; Ea = 99 ± 2 kJ/mol; reaction energy -65 ± 2 kJ/mol
2. CC1=CC(=O)NCC1; Ea = 259 ± 2 kJ/mol; reaction energy -134 ± 2 kJ/mol

**CC(=O)c1cccc(O)c1**
1. CC(=O)C1=CC(=O)CC=C1; Ea = 312 ± 2 kJ/mol; reaction energy 83 ± 2 kJ/mol
2. CC(=O)C1=C=C(O)CC=C1; Ea = 452 ± 2 kJ/mol; reaction energy 291 ± 2 kJ/mol

**C=[N+]=[N-].COc1ccc(-c2ccccc2)cc1**
1. COc1ccc([C@@]23C=CC=C[C@@H]2N=NC3)cc1; Ea = 122 ± 5 kJ/mol; reaction energy -2 ± 5 kJ/mol

**C=CC1=CCC=C(C)C1**
1. CC1=CCC2CC=C2C1; Ea = 202 ± 2 kJ/mol; reaction energy 66 ± 2 kJ/mol
2. C=C[C@@H]1C=C(C)[C@H]2C[C@@H]12; Ea = 301 ± 2 kJ/mol; reaction energy 71 ± 2 kJ/mol

**CS[C]C1=NC1**
1. C=[S+]/[C-]=C1/CN1; Ea = 172 ± 2 kJ/mol; reaction energy 70 ± 2 kJ/mol
2. CCC1=NC1=S; Ea = 244 ± 2 kJ/mol; reaction energy -199 ± 2 kJ/mol

**CC(=O)/N=C/Cc1ccccc1**
1. CC(=O)/N=C/C=C1\C=CC=CC1; Ea = 369 ± 4 kJ/mol; reaction energy 110 ± 4 kJ/mol

**C=COC.c1ccc(-c2cccs2)cc1**
1. CO[C@@H]1C[C@H]2C=C[C@@H]1C=C2c1cccs1; Ea = 156 ± 4 kJ/mol; reaction energy 12 ± 4 kJ/mol
2. CO[C@@H]1C[C@H]2C=C[C@]1(c1cccs1)C=C2; Ea = 158 ± 4 kJ/mol; reaction energy 35 ± 4 kJ/mol
3. C=COCC1(c2cccs2)C=CCC=C1; Ea = 307 ± 5 kJ/mol; reaction energy 59 ± 4 kJ/mol

**C=C(O)NCC**
1. C=C([O-])[NH2+]CC; Ea = 153 ± 2 kJ/mol; reaction energy 71 ± 2 kJ/mol
2. CCNC(C)=O; Ea = 171 ± 2 kJ/mol; reaction energy -108 ± 2 kJ/mol
3. C=C.CC(=N)O; Ea = 212 ± 2 kJ/mol; reaction energy 29 ± 2 kJ/mol
4. CC/N=C(/C)O; Ea = 228 ± 2 kJ/mol; reaction energy -47 ± 2 kJ/mol
5. C=C=NCC.O; Ea = 262 ± 2 kJ/mol; reaction energy 92 ± 2 kJ/mol

**O=C(CCl)/N=C\[N+](=O)[O-]**
1. C#N.O=NOC(=O)CCl; Ea = 164 ± 3 kJ/mol; reaction energy -7 ± 3 kJ/mol
2. O=c1o[n+]([O-])cn1CCl; Ea = 205 ± 3 kJ/mol; reaction energy -51 ± 3 kJ/mol

**CCC1=NCC=C1Cl**
1. CCC1=C(Cl)CC=N1; Ea = 132 ± 2 kJ/mol; reaction energy 13 ± 2 kJ/mol
2. CCc1[nH]ccc1Cl; Ea = 155 ± 2 kJ/mol; reaction energy -46 ± 2 kJ/mol